Isomers by computed energy, kcal/mol (electronic energies, gas phase; best shapes found)

C=C(C/C(C=O)=C\[O-])N=O < C#CC1CC(=[N+]([O-])[O-])CO1 < C#CC([O-])CC(=C)[N+](=O)[O-]
0.0, 59.3 ± 0.7, 74.7 ± 0.7

C=CCC[O-] < [CH2-]/C=C/CO < [CH2-]/C=C\CO < C[CH-]CC=O < [CH-]=CCCO < C=[C-]CCO < [CH-]1CCOC1 < C=CC[CH-]O
0.0, 3.6 ± 0.3, 3.9 ± 0.3, 11.0 ± 0.2, 16.4 ± 0.2, 17.8 ± 0.2, 20.6 ± 0.2, 33.5 ± 0.2